Calculated reactions (gas phase, electronic energies; machine-learned potential, ±3 kJ/mol)

CCC/C(CC)=N/CS

| product | barrier (kJ/mol) |
|---|---|
| CCC/C(CC)=[NH+]/C[S-] | 124 |
| C=N/C(=C/C)CCC.S | 206 |
| C=NC(S)(CC)CCC | 217 |
| CC/C=C(/CC)NCS | 291 |
| C=S.CC.CCCC#N | 307 |
| C.C=C(CCC)/N=C\S | 350 |